Calculated barriers (gas phase, no zero-point energy; closed-shell steps only; from a machine-learned potential)

reaction, barrier (eV)
FCCOC1CC1>>C=CF.CCC=O,2.89 ± 0.02
FCCOC1CC1>>C=COC1CC1.F,2.90 ± 0.02
FCCOC1CC1>>C=CCOCCF,3.03 ± 0.02
FCCOC1CC1>>C=C(C)OCCF,3.09 ± 0.09
FCCOC1CC1>>C/C=C/OCCF,3.11 ± 0.09
FCCOC1CC1>>C=CF.OC1CC1,3.35 ± 0.02
FCCOC1CC1>>C1C[C@H]2C[C@H]2O1.F,3.84 ± 0.02
CC(O)C1=CC=CNC1>>C[C@H](O)[C@H]1C=CC=NC1,2.13 ± 0.03
CC(O)C1=CC=CNC1>>C=C(/C=C\C=N)C(C)O,2.32 ± 0.03
CC(O)C1=CC=CNC1>>C1=CCNC=C1.CC=O,2.95 ± 0.09
CC(O)C1=CC=CNC1>>O[C@H]1C[C@]12C=CCNC2,3.35 ± 0.03
CCC(C)N/C(F)=N/C>>CCC(C)N=C=NC.F,1.77 ± 0.03
CCC(C)N/C(F)=N/C>>CCC(C)/N=C(\F)NC,2.19 ± 0.03
CCC(C)N/C(F)=N/C>>C/C=C/C.CNC(=N)F,2.33 ± 0.03
CCC(C)N/C(F)=N/C>>C=CCC.CNC(=N)F,2.33 ± 0.03
CCC(C)N/C(F)=N/C>>CCC(C)N(C)C(=N)F,3.28 ± 0.03
CCC(C)N/C(F)=N/C>>C/C=N/C(F)=N/C.CC,4.25 ± 0.03
COC[O+](C)CN>>COC[NH2+]COC,0.70 ± 0.02
COC[O+](C)CN>>C=O.C[O+](C)CN,2.72 ± 0.02
COC[O+](C)CN>>C=O.C[NH2+]COC,2.85 ± 0.02
COC[O+](C)CN>>C.C=[NH2+].COC=O,3.14 ± 0.03
CCC(=N)C(N)(CC)CC>>C=C.CC/C(N)=C(\N)CC,2.43 ± 0.03
CCC(=N)C(N)(CC)CC>>C=C.CCC(N)(C=N)CC,3.86 ± 0.09
CCC(=N)C(N)(CC)CC>>CCC#N.CCC(N)CC,4.05 ± 0.09
CCC(=N)C(N)(CC)CC>>CC.CCC(N)(C#N)CC,4.28 ± 0.03
CCC(=N)C(N)(CC)CC>>CC/C=N/C(N)(CC)CC,4.28 ± 0.10
C=C[C@]1(N)C(=C)[C@H]1Br>>C=C=CC(=[NH2+])C=C.[Br-],1.07 ± 0.02
C[C@H]1O[C@@H](C)[C@]1(C)F>>C=C[C@](C)(F)[C@@H](C)O,2.83 ± 0.02
CNN(C)C/C=C/F>>C=N.CNC/C=C/F,2.95 ± 0.02